Calculated start, saddle point and product (gas phase, no zero-point energy; from a machine-learned potential, ±0.8 kcal/mol)

C=C[Si@@](C)(C(C)=O)[C@@](C)(N)F → C=C[Si](C)(C(C)=N)C(C)=O.F (loss of hydrogen fluoride)

25
reactant, positions in Å
C 1.1 2.1 -1.3
C 1.2 0.7 -1.4
Si 0.3 -0.5 -0.3
C 0.2 -2.2 -1.0
C 1.1 -0.6 1.5
C 2.3 0.3 1.9
O 0.6 -1.4 2.3
C -1.4 0.2 0.2
C -2.3 0.6 -1.0
N -2.1 -0.7 1.0
F -1.1 1.5 0.9
H 0.4 2.6 -0.6
H 1.7 2.7 -2.0
H 1.9 0.3 -2.1
H 1.2 -2.5 -1.2
H -0.2 -2.8 -0.3
H -0.4 -2.2 -1.9
H 1.9 1.4 1.9
H 2.6 0.1 2.9
H 3.1 0.2 1.2
H -1.8 1.3 -1.6
H -2.5 -0.3 -1.6
H -3.2 1.0 -0.7
H -1.6 -1.0 1.8
H -3.0 -0.3 1.3

25
transition state, 37.2 kcal/mol above the reactant
C 0.8 2.0 -1.1
C 1.1 0.7 -1.4
Si 0.4 -0.7 -0.4
C 0.5 -2.4 -1.1
C 1.1 -0.7 1.4
C 2.2 0.2 1.9
O 0.5 -1.5 2.2
C -1.4 -0.1 -0.0
C -2.3 0.5 -1.1
N -1.9 -0.1 1.2
F -1.5 2.2 0.9
H 0.1 2.3 -0.4
H 1.3 2.8 -1.7
H 1.9 0.4 -2.1
H 1.5 -2.6 -1.3
H 0.1 -3.1 -0.4
H -0.1 -2.4 -2.0
H 1.8 1.2 1.9
H 2.5 -0.1 2.9
H 3.0 0.1 1.2
H -1.7 1.2 -1.7
H -2.6 -0.3 -1.8
H -3.1 1.0 -0.7
H -1.3 -0.5 1.9
H -2.5 0.7 1.4

25
product, 2.2 kcal/mol relative to the reactant
C 1.0 2.3 -1.1
C 1.3 0.9 -1.2
Si 0.4 -0.4 -0.2
C 0.4 -2.0 -1.1
C 1.3 -0.6 1.5
C 2.8 -0.5 1.6
O 0.6 -0.9 2.5
C -1.4 0.1 0.1
C -2.2 0.5 -1.1
N -1.9 0.1 1.3
F -4.4 0.8 1.5
H 0.2 2.6 -0.4
H 1.5 3.0 -1.7
H 2.1 0.7 -1.9
H 1.5 -2.3 -1.3
H -0.0 -2.8 -0.6
H -0.1 -1.9 -2.1
H 3.0 0.5 1.3
H 3.1 -0.7 2.6
H 3.3 -1.1 0.8
H -1.9 1.4 -1.5
H -2.2 -0.3 -1.8
H -3.3 0.7 -0.8
H -1.3 -0.2 2.0
H -3.5 0.6 1.5

Changing bonds at start, saddle and product (Å; atoms numbered as listed): C8-F11 1.46, 2.50, 3.42; N10-H25 1.01, 1.03, 1.66; F11-H25 2.63, 1.85, 0.95